Loss of acetic acid: 5 computed examples (gas phase, no zero-point energy; products apart; closed-shell steps only; from a machine-learned potential, ±0.8 kcal/mol)

(barrier, reaction energy; kcal/mol)
C/N=C(/CS(C)(=O)=O)OC(C)=O → CC(=O)O.CN=C=CS(C)(=O)=O: 47, 25
C/N=C\COC(C)=O → C=C=NC.CC(=O)O: 70, 15
C=CC/C(COC(C)=O)=N/C → C=CCC(=C)N=C.CC(=O)O: 72, 13
C/N=C/COC(C)=O → C=C=NC.CC(=O)O: 70, 19
C/N=C(\CCC(=O)O)C1CCC1 → C=NC(=C)C1CCC1.CC(=O)O: 79, 23